Computed reactions, easiest found (gas phase, no zero-point energy; closed-shell steps only; machine-learned potential)

# CC1=NNSC1Cl

| product | barrier (kcal/mol) | reaction energy (kcal/mol) | kind |
|---|---|---|---|
| CC(Cl)(C=S)N=N | 41.5 ± 0.5 | 18.5 ± 0.5 |  |
| C[C@@]1(N=N)S[C@@H]1Cl | 42.9 ± 0.6 | 17.1 ± 0.5 | [1,3] shift of a group |
| CC(=C\Cl)/N=[NH+]/[S-] | 54.0 ± 2.1 | 26.2 ± 0.5 | ring opening |
| C[C-]1[NH+]=NSC1Cl | 56.6 ± 0.5 | 12.8 ± 0.5 | [1,2] hydrogen shift |
| CC1=C(Cl)S[NH2+][N-]1 | 61.5 ± 0.5 | 44.7 ± 0.5 | hydrogen shift |
| CC(N=N)C(=S)Cl | 67.7 ± 0.5 | 14.9 ± 0.5 |  |
| C/C(N=N)=C(/S)Cl | 68.9 ± 0.5 | 13.1 ± 0.5 |  |
| C=C1NNSC1Cl | 80.6 ± 0.5 | 14.2 ± 0.5 | [1,3] hydrogen shift |